Calculated reactions (electronic energies, gas phase; relative to separate molecules; closed-shell steps only)

C[C@@]12CN=C(C(=S)Cl)[C@@H]1C2

| product | barrier (kcal/mol) |
|---|---|
| CC1C=NC(C(=S)Cl)=CC1 | 53.2 ± 0.7 |
| C=N/C(=C\C(=C)C)C(=S)Cl | 55.9 ± 2.1 |
| C[C@@]12C=NC(=C=S)[C@@H]1C2.Cl | 59.2 ± 0.7 |
| CC1=CNC(C(=S)Cl)=CC1 | 62.0 ± 0.7 |
| C[C@@]12C=N/C(=C(/S)Cl)[C@@H]1C2 | 64.5 ± 0.8 |
| CC1(C)C=NC(C(=S)Cl)=C1 | 68.2 ± 0.7 |
| C[C@H]1C=NC2=C(Cl)S[C@@H]2C1 | 75.0 ± 0.7 |
| CC1(CN=C=C(S)Cl)C=C1 | 84.0 ± 0.7 |

C[C@@]1(Cl)CN[C@@H]2CC[C@@]21F

| product | barrier (kcal/mol) |
|---|---|
| C=C1CN[C@@H]2CC[C@]12F.Cl | 58.0 ± 0.7 |
| C[C@@]1(Cl)CN[C@@H]2CC=C21.F | 71.9 ± 0.7 |
| CC1(Cl)CNC2=C1CC2.F | 73.5 ± 0.7 |
| CC[C@@]1(F)C=NC[C@@]1(C)Cl | 89.6 ± 0.7 |
| C=N[C@@H]1CC[C@]1(F)[C@H](C)Cl | 106.1 ± 0.7 |

C=C1SCOC1(C)O

| product | barrier (kcal/mol) |
|---|---|
| C=C(SCO)C(C)=O | 44.8 ± 0.6 |
| C[C@@]12OCS[C@]1(C)O2 | 54.7 ± 0.6 |
| C=C1OCSC1=C.O | 64.7 ± 0.6 |
| CC1=C(CO)SCO1 | 67.0 ± 0.6 |
| C.C=C1SCOC1=O | 83.5 ± 0.6 |

CC1CN(C)OP1O

| product | barrier (kcal/mol) |
|---|---|
| CC(CN(C)O)P=O | 39.6 ± 0.6 |
| C=NCC(C)P(O)O | 52.3 ± 0.7 |
| CC1=PON(C)C1.O | 67.9 ± 0.6 |

CC=C=NC=O.SC1=COC1

| product | barrier (kcal/mol) |
|---|---|
| CC/C(=N/C=O)C1OCC1=S | 16.1 ± 0.8 |
| C[C@@H]1/C(=N\C=O)[C@@]2(S)CO[C@@H]12 | 16.6 ± 0.8 |
| CC=C=N[C@@H](O)[C@H]1OCC1=S | 18.2 ± 0.8 |
| C[C@@H]([C]NC=O)[C@@H]1OCC1=S | 31.6 ± 0.8 |
| CC=C=N[C@@H](O)[C@H]1OC=C1S | 35.6 ± 0.8 |

O=C[C@@]1([C@H]2CO2)CC[SiH2]1

| product | barrier (kcal/mol) |
|---|---|
| O=CC1=CCO[SiH2]CC1 | 20.2 ± 0.7 |
| O=C[C@@]12CC[Si@@H]1[C@@H]2CO | 50.4 ± 0.6 |
| CC(=O)C1(C=O)CC[SiH2]1 | 61.7 ± 2.1 |
| O=C=C(CC[SiH3])C1CO1 | 69.3 ± 0.6 |